Computed barriers and reaction energies (gas phase, no zero-point energy; reactants and products apart; closed-shell steps only; from a machine-learned potential)

BrC1OC[SiH2:1]1.C=N[C:2](=C)[F:3]>>Br[C@H]1OC[Si@H:1]1[F:3].C=N[CH:2]=C
broken Si1–H4, C2–F3; formed Si1–F3, H4–C2
barrier 1.43 ± 0.03 eV; energy change -2.09 ± 0.03 eV

BrC1OC[SiH2:1]1.FC(N=[CH2:2])=[CH2:3]>>F/C(=N\[CH3:2])[CH2:3][Si@@H:1]1CO[C@@H]1Br
broken Si1–H4; formed Si1–C3, H4–C2
barrier 1.46 ± 0.03 eV; energy change -1.90 ± 0.03 eV

Br[CH:1]1OC[SiH2:2]1.C=C(F)[N:4]=[CH2:3]>>C=C(F)[N:4]1[SiH2:2]CO[CH:1](Br)[CH2:3]1
broken C1–Si2; formed C1–C3, Si2–N4
barrier 1.51 ± 0.03 eV; energy change -2.41 ± 0.03 eV

BrC1OC[SiH2:1]1.FC(N=[CH2:2])=[CH2:3]>>F/C(=N\[CH2:2][Si@H:1]1CO[C@H]1Br)[CH3:3]
broken Si1–H4; formed Si1–C2, H4–C3
barrier 1.61 ± 0.04 eV; energy change -1.77 ± 0.03 eV

BrC1OC[SiH2:1]1.FC(N=[CH2:2])=[CH2:3]>>F/C(=N\[CH3:2])[CH2:3][Si@@H:1]1CO[C@H]1Br
broken Si1–H4; formed Si1–C3, H4–C2
barrier 1.65 ± 0.03 eV; energy change -1.78 ± 0.03 eV

BrC1OC[SiH2:1]1.FC(N=[CH2:2])=[CH2:3]>>F/C(=N\[CH2:2][Si@@H:1]1CO[C@H]1Br)[CH3:3]
broken Si1–H4; formed Si1–C2, H4–C3
barrier 1.75 ± 0.03 eV; energy change -1.75 ± 0.03 eV

CC1=C(Cl)/C(=[C:2](\[CH3:1])[Br:3])COC1>>CC1=C(Cl)C(=[C:2]=[CH2:1])COC1.[BrH:3]
broken C1–H4, C2–Br3; formed Br3–H4
barrier 2.59 ± 0.03 eV; energy change 1.25 ± 0.04 eV

CC1=C(Cl)/C(=[C:1](\C)Br)CO[CH2:2]1>>CC1=[CH:2]OCC([CH:1](C)Br)=C1Cl
broken C2–H3; formed C1–H3
barrier 2.60 ± 0.04 eV; energy change -0.32 ± 0.03 eV

C[C:2]1=C(Cl)/C(=C(/Br)[CH3:1])COC1>>C[CH:2]1COCC(C(Br)=[CH2:1])=C1Cl
broken C1–H3; formed C2–H3
barrier 3.12 ± 0.03 eV; energy change 0.04 ± 0.03 eV

CC1=C(Cl)/[C:3](=[C:2](/Br)[CH3:1])COC1>>CC1=C(Cl)[C@:3]2(COC1)[CH2:1][C@H:2]2Br
broken C1–H4; formed C1–C3, C2–H4
barrier 3.20 ± 0.04 eV; energy change 0.27 ± 0.03 eV

CC1=C(Cl)/C(=[C:2](\[CH3:1])[Br:3])COC1>>CC1=C(Cl)/C(=[CH:2]\[CH2:1][Br:3])COC1
broken C1–H4, C2–Br3; formed C1–Br3, C2–H4
barrier 3.29 ± 0.09 eV; energy change -0.03 ± 0.03 eV

CN[CH:1]1C(C)=C(O)[CH2:2]1>>CN/[CH:1]=C(\C)C(O)=[CH2:2]
broken C1–C2
barrier 1.06 ± 0.02 eV; energy change -0.49 ± 0.02 eV

CN[CH:1]1C(C)=C(O)[CH2:2]1>>CN/[CH:1]=C(/C)C(O)=[CH2:2]
broken C1–C2
barrier 1.50 ± 0.03 eV; energy change -0.51 ± 0.02 eV

CNC1C(C)=[C:2]([OH:3])[CH2:1]1>>CNC(C(C)=[C:2]=[O:3])[CH3:1]
broken C1–C2, O3–H4; formed C1–H4
barrier 3.24 ± 0.03 eV; energy change -0.43 ± 0.02 eV

FCC1=CCC(=[CH2:1])C1=[CH2:2]>>FCC1=CCC2=C1[CH2:2][CH2:1]2
formed C1–C2
barrier 2.45 ± 0.03 eV; energy change 1.03 ± 0.03 eV

C=C1C(=[CH2:2])C(CF)=C[CH2:1]1>>C=C1C([CH3:2])=C(CF)C=[CH:1]1
broken C1–H3; formed C2–H3
barrier 3.47 ± 0.03 eV; energy change -0.15 ± 0.03 eV

C=[C:1]1C(=[CH2:3])C(CF)=C[CH2:2]1>>C=[C:1]1/C(=C(\C=[CH2:2])CF)[CH2:3]1
broken C1–C2; formed C1–C3
barrier 3.75 ± 0.03 eV; energy change 1.98 ± 0.03 eV

CO[C:1]1=C([NH2:2])OO1.N[C:3](N)=[C:4](F)Cl>>CO[C@:1]1([C:3](N)(N)[C@H:4](F)Cl)OOC1=[NH:2]
broken N2–H5; formed C1–C3, H5–C4
barrier 0.72 ± 0.04 eV; energy change -2.03 ± 0.04 eV

[SiH3][C@:1]12C[C@@:2]1(Br)N=C2Br>>[SiH3][C:1]1=C(Br)N=[C:2](Br)C1
broken C1–C2
barrier 0.90 ± 0.03 eV; energy change -1.87 ± 0.02 eV

[SiH3][C@@:1]12C(Br)=[N:4][C@:3]1(Br)[CH2:2]2>>[SiH3][C:1]1([C:3](Br)=[CH2:2])C(Br)=[N:4]1
broken C1–C2, C3–N4; formed C1–N4
barrier 2.17 ± 0.09 eV; energy change 0.02 ± 0.02 eV

BrC1=N[C@@]2(Br)[C@:2]1([SiH3:1])[CH2:3]2>>BrC1=NC(Br)([CH3:3])[C:2]1=[SiH2:1]
broken Si1–H4, C2–C3; formed C3–H4
barrier 2.49 ± 0.09 eV; energy change -0.20 ± 0.02 eV

Br[C@@:3]12C[C@:2]1([SiH3:1])[C:4](Br)=N2>>Br[C:3]1=N[CH:4](Br)[C:2](=[SiH2:1])C1
broken Si1–H5, C2–C3; formed C4–H5
barrier 2.53 ± 0.03 eV; energy change -0.95 ± 0.02 eV

C[C@@H](O)[C@:3](C)([N:2]=C=[CH2:1])[OH:4]>>C([CH3:1])#[N:2].CC(O)[C:3](C)=[O:4]
broken N2–C3, O4–H5; formed C1–H5
barrier 1.06 ± 0.03 eV; energy change -0.72 ± 0.03 eV

C[C@@H](O)[C@@:3](O)([N:2]=C=[CH2:1])[CH3:4]>>C([CH3:1])#[N:2].CC(O)[C:3](O)=[CH2:4]
broken N2–C3, C4–H5; formed C1–H5
barrier 1.61 ± 0.03 eV; energy change -0.13 ± 0.03 eV

C[C@:3](O)([N:2]=C=[CH2:1])[C@@H:4](C)O>>C([CH3:1])#[N:2].C/[C:3](O)=[C:4](/C)O
broken N2–C3, C4–H5; formed C1–H5
barrier 1.97 ± 0.03 eV; energy change -0.12 ± 0.03 eV

C[C@H]([C@@](C)(O)N=[C:2]=[CH2:1])[OH:3]>>C[C@@H]1[C@@](C)(O)N=[C:2]([CH3:1])[O:3]1
broken O3–H4; formed C1–H4, C2–O3
barrier 2.04 ± 0.03 eV; energy change -1.43 ± 0.03 eV

C=C=[N:1][C@@:2](C)([C@@H](C)O)[OH:3]>>C=C=[NH:1].CC(O)[C:2](C)=[O:3]
broken N1–C2, O3–H4; formed N1–H4
barrier 2.13 ± 0.03 eV; energy change 0.49 ± 0.03 eV

CC1(C)[C:1](=O)[CH:2]1[O:3][NH2:4]>>CC(C)([C:1](=O)[NH2:4])[CH:2]=[O:3]
broken C1–C2, O3–N4; formed C1–N4
barrier 1.52 ± 0.09 eV; energy change -4.03 ± 0.02 eV

C[C:1]1(C)[C:2](=O)[CH:3]1ON>>C[C:1](C)=[C:3](ON)[CH:2]=O
broken C1–C2, C3–H4; formed C2–H4
barrier 2.59 ± 0.03 eV; energy change -1.12 ± 0.02 eV

C=C(OC)C([OH:1])=[C:2]=C=O>>C=C(OC)C(=[O:1])[CH:2]=C=O
broken O1–H3; formed C2–H3
barrier 1.43 ± 0.02 eV; energy change -0.83 ± 0.02 eV

COC(C(O)=[C:2]=C=O)=[CH2:1]>>COC1=C(O)[C:2](=C=O)[CH2:1]1
formed C1–C2
barrier 2.12 ± 0.02 eV; energy change 0.60 ± 0.02 eV

C[C@:1]1([OH:2])[Si@@H](O)OCC[CH2:3]1>>C[C:1]1=[CH:3]CCO[SiH]1O.[OH2:2]
broken C1–O2, C3–H4; formed O2–H4
barrier 2.80 ± 0.03 eV; energy change 0.37 ± 0.03 eV

C[C@@:1]1(O)CCCO[Si@@H:2]1[OH:3]>>C[CH:1](O)CCCO[SiH:2]=[O:3]
broken C1–Si2, O3–H4; formed C1–H4
barrier 3.05 ± 0.03 eV; energy change 1.25 ± 0.03 eV

C[C@@]1(O)CC[CH2:1][O:2][Si@@H:3]1O>>CC(O)(CC[CH3:1])[Si:3](O)=[O:2]
broken C1–O2, Si3–H4; formed C1–H4
barrier 3.74 ± 0.03 eV; energy change 0.62 ± 0.03 eV

C[C@:1]1([OH:2])[Si@@H](O)OCC[CH2:3]1>>C[C:1]([SiH](O)OCC[CH3:3])=[O:2]
broken C1–C3, O2–H4; formed C3–H4
barrier 3.77 ± 0.03 eV; energy change 0.36 ± 0.03 eV

C[C@@]1(O)C[CH2:1][CH2:2][O:3][Si@@H]1O>>C[C@@]1(O)C[C@H:1]([CH3:2])[O:3][Si@@H]1O
broken C1–H4, C2–O3; formed C1–O3, C2–H4
barrier 3.86 ± 0.03 eV; energy change 0.03 ± 0.03 eV

C[C@H:1](O)[C@:2](C)(CO)[F:3]>>C/[C:1](O)=[C:2](/C)CO.[FH:3]
broken C1–H4, C2–F3; formed F3–H4
barrier 2.51 ± 0.02 eV; energy change 0.55 ± 0.03 eV

C[C@H](O)[C@@:1](C)([F:2])[CH2:3]O>>CC(O)/[C:1](C)=[CH:3]\O.[FH:2]
broken C1–F2, C3–H4; formed F2–H4
barrier 2.66 ± 0.02 eV; energy change 0.50 ± 0.02 eV

C[C@H:1](O)[C@@:2](C)(F)[CH2:3][OH:4]>>C[C@H:1](O)[CH2:3][C@@:2](C)(F)[OH:4]
broken C1–C2, C3–O4; formed C1–C3, C2–O4
barrier 4.57 ± 0.02 eV; energy change -0.48 ± 0.02 eV

C[C@H](O)[C@:1](F)([CH3:2])[CH2:3][OH:4]>>C[C@H](O)[C@:1](F)([CH2:3][CH3:2])[OH:4]
broken C1–C2, C3–O4; formed C1–O4, C2–C3
barrier 4.58 ± 0.03 eV; energy change -0.52 ± 0.02 eV

C[N:1](C1CCOC1)[CH2:2][NH2:3]>>C[NH:1]C1CCOC1.[CH2:2]=[NH:3]
broken N1–C2, N3–H4; formed N1–H4
barrier 2.35 ± 0.03 eV; energy change 0.84 ± 0.03 eV

CN(CN)C1C[CH2:1][O:2][CH2:3]1>>CN(CN)C(C[CH3:1])[CH:3]=[O:2]
broken C1–O2, C3–H4; formed C1–H4
barrier 3.66 ± 0.09 eV; energy change -0.11 ± 0.03 eV

CN(CN)C1C[O:3][CH2:2][CH2:1]1>>CN(CN)C(C[OH:3])[CH:1]=[CH2:2]
broken C1–H4, C2–O3; formed O3–H4
barrier 3.70 ± 0.03 eV; energy change 0.39 ± 0.03 eV

CN(CN)C1C[CH2:1][O:2][CH2:3]1>>CN(CN)C(C[CH:1]=[O:2])[CH3:3]
broken C1–H4, O2–C3; formed C3–H4
barrier 3.74 ± 0.09 eV; energy change -0.17 ± 0.03 eV

CN(CN)[CH:1]1CC[O:2][CH2:3]1>>CN(CN)[C:1](CC[OH:2])=[CH2:3]
broken C1–H4, O2–C3; formed O2–H4
barrier 3.91 ± 0.03 eV; energy change 0.09 ± 0.03 eV